[1,3] hydrogen shift, calculated (gas phase, electronic energies; closed-shell steps only; ±0.7 kcal/mol)

(barrier, reaction energy; kcal/mol)
- COP(C)(=O)OCC(N)=O → C=P(O)(OC)OCC(N)=O: 65.9, 39.2
- COP(=O)(CCCl)OC → COP(O)(=CCCl)OC: 62.5, 38.3
- COP(=O)(CCO)OC → COP(O)(=CCO)OC: 67.2, 40.1
- CC#C/C(O)=N\CN → CC#CC(=O)NCN: 35.4, -13.3
- COP(=O)(CC1CC1)OC → COP(O)(=CC1CC1)OC: 67.2, 43.3
- CC(Cl)(CO)SCC(=O)O → CC(Cl)(CO)SC=C(O)O: 71.3, 17.2